Easiest reactions found, calculated (gas phase, no zero-point energy; products apart; ±2 kJ/mol)

CC(C=N)CC(=O)Br
* CC(C=[NH2+])/C=C(\[O-])Br, ΔE 139 kJ/mol, barrier 145 kJ/mol  ([1,4] hydrogen shift)
* Br.CC(C=N)C=C=O, ΔE 132 kJ/mol, barrier 171 kJ/mol  (loss of hydrogen bromide)
* CC1=CNC(O)(Br)C1, ΔE 8 kJ/mol, barrier 205 kJ/mol
* C/C(=C\N)CC(=O)Br, ΔE 5 kJ/mol, barrier 298 kJ/mol  ([1,3] hydrogen shift)
* C/C(=C/N)CC(=O)Br, ΔE 4 kJ/mol, barrier 300 kJ/mol  ([1,3] hydrogen shift)
* CC(C=N)/C=C(\O)Br, ΔE 70 kJ/mol, barrier 342 kJ/mol  ([1,3] hydrogen shift)

* * *

C=C1N[C@H](O)[C@@]1(S)CC
* CC[C@@]12S[C@]1(C)N[C@@H]2O, ΔE -6 kJ/mol, barrier 133 kJ/mol
* CCC(S)(C=O)C(C)=N, ΔE -54 kJ/mol, barrier 203 kJ/mol
* C=C(N)C(S)(C=O)CC, ΔE -34 kJ/mol, barrier 218 kJ/mol